Calculated reactions (electronic energies, gas phase; reactants and products apart; closed-shell steps only; machine-learned potential)

reactant: CCS/[N:3]=[CH:4]\N.C[CH:1]1[SiH2]C1=[NH:2]
product: CCS[NH:3][CH:4](N)[NH:2]C1=[C:1](C)[SiH2]1
bonds: broken C1–H5; formed N2–C4, H5–N3
barrier: 107 ± 3 kJ/mol
reaction energy: -75 ± 3 kJ/mol

reactant: C[CH2:4][S:5]/N=C\N.C[CH:1]1[SiH2:2][C:3]1=N
product: C[CH2:4][SiH2:2][S:5]/N=C\N.C[CH:1]=[C:3]=N
bonds: broken C1–Si2, Si2–C3, C4–S5; formed Si2–C4, Si2–S5
barrier: 264 ± 9 kJ/mol
reaction energy: -145 ± 3 kJ/mol

reactant: C[CH:1]1C(CBr)=C[CH2:4][N:3]=[CH:2]1
product: C/[CH:1]=C(/C=[CH2:4])CBr.[CH:2]#[N:3]
bonds: broken C1–C2, N3–C4
barrier: 218 ± 3 kJ/mol
reaction energy: 104 ± 3 kJ/mol

reactant: CC1C=N[CH2:1]C=C1[CH2:2][Br:3]
product: CC1C=N[CH:1]=CC1=[CH2:2].[BrH:3]
bonds: broken C1–H4, C2–Br3; formed Br3–H4
barrier: 225 ± 3 kJ/mol
reaction energy: 71 ± 3 kJ/mol

reactant: C[CH:1]1C(CBr)=[CH:4]C[N:3]=[CH:2]1
product: C[C:1]1=C(CBr)[CH:4]2C[N:3]2[CH2:2]1
bonds: broken C1–H5; formed C2–H5, N3–C4
barrier: 275 ± 3 kJ/mol
reaction energy: 75 ± 3 kJ/mol

reactant: C[CH:1]1C=[N:2]C[CH:3]=[C:4]1CBr
product: C[C:1]1=C[N:2]2C[C@@H:3]2[C@@H:4]1CBr
bonds: broken C1–H5; formed N2–C3, C4–H5
barrier: 290 ± 3 kJ/mol
reaction energy: 80 ± 3 kJ/mol

reactant: CCC(=[NH:1])[CH2:2][CH:3](OC)[SH:4]
product: CCC([NH2:1])=[CH2:2].CO[CH:3]=[S:4]
bonds: broken C2–C3, S4–H5; formed N1–H5
barrier: 116 ± 3 kJ/mol
reaction energy: 61 ± 3 kJ/mol

reactant: CCC(=N)C[CH:1]([SH:2])[O:3]C
product: CCC(=N)C[CH:1]=[S:2].C[OH:3]
bonds: broken C1–O3, S2–H4; formed O3–H4
barrier: 157 ± 3 kJ/mol
reaction energy: 81 ± 3 kJ/mol

reactant: CCC(=N)[CH2:1][CH:2](OC)[SH:3]
product: CCC(=N)/[CH:1]=[CH:2]/OC.[SH2:3]
bonds: broken C1–H4, C2–S3; formed S3–H4
barrier: 233 ± 3 kJ/mol
reaction energy: 80 ± 3 kJ/mol

reactant: CCC(=[NH:1])[CH2:2]C(S)OC
product: CC/C([NH2:1])=[CH:2]/C(S)OC
bonds: broken C2–H3; formed N1–H3
barrier: 282 ± 3 kJ/mol
reaction energy: 11 ± 3 kJ/mol

reactant: COC(C[C:2](=N)[CH2:1]C)[SH:3]
product: COC1C[C:2](=N)[S:3]1.C[CH3:1]
bonds: broken C1–C2, S3–H4; formed C1–H4, C2–S3
barrier: 364 ± 3 kJ/mol
reaction energy: 69 ± 3 kJ/mol

reactant: CCC/C(=N/C=[C:2](C)C)[NH2:1]
product: CCCC(/N=C\[CH:2](C)C)=[NH:1]
bonds: broken N1–H3; formed C2–H3
barrier: 156 ± 3 kJ/mol
reaction energy: 25 ± 3 kJ/mol

reactant: COC(Br)[CH:2]=[CH2:1].O=[CH:3]SC1CC1
product: CO[C@H](Br)[C@@H:2]([CH3:1])[C:3](=O)SC1CC1
bonds: broken C3–H4; formed C1–H4, C2–C3
barrier: 266 ± 4 kJ/mol
reaction energy: -137 ± 4 kJ/mol

reactant: C1CC1S[CH:3]=[O:2].C=[CH:1]C(Br)OC
product: C=[C:1]([C@@H](Br)OC)[C@@H:3](SC1CC1)[OH:2]
bonds: broken C1–H4; formed C1–C3, H4–O2
barrier: 327 ± 4 kJ/mol
reaction energy: -28 ± 4 kJ/mol

reactant: COC(Br)[CH:2]=[CH2:1].O=[CH:3]SC1CC1
product: COC(Br)[CH2:2][CH2:1][C:3](=O)SC1CC1
bonds: broken C3–H4; formed C1–C3, C2–H4
barrier: 340 ± 4 kJ/mol
reaction energy: -139 ± 4 kJ/mol

reactant: C=CC[C:3]#C[SH:4].CN1CN[CH:2]=[CH:1]1
product: C=CC[C:3](=C=[S:4])[CH:1]1N(C)CN[CH2:2]1
bonds: broken S4–H5; formed C1–C3, C2–H5
barrier: 35 ± 4 kJ/mol
reaction energy: -155 ± 4 kJ/mol